Computed reactions, easiest found (electronic energies, gas phase; relative to separate molecules; products apart, ions in contact; closed-shell steps only)

reaction, barrier, reaction energy (kJ/mol)
CC1(C=S)CN1.CC1C=NC1 >> C[C@H]1C=N[C@@H]1[C@@H](S)[C@@]1(C)CN1  108 ± 3  -99 ± 3
C1=N[C@H]2N[C@H]2N1 >> C1=N[CH-][NH+]=CN1  108 ± 2  91 ± 2
C1=N[C@H]2N[C@H]2N1 >> C1=NC=NCN1  164 ± 2  -71 ± 2
C1=N[C@H]2N[C@H]2N1 >> N=C/C=N\C=N  178 ± 2  7 ± 2
C1=N[C@H]2N[C@H]2N1 >> NC1C=NC=N1  227 ± 2  -59 ± 2
C1=N[C@H]2N[C@H]2N1 >> C1=NCN=CN1  254 ± 2  -83 ± 2
CCC/C=N/N(C)CC >> CCC/[C-]=N/[NH+](C)CC  228 ± 3  196 ± 3
CCC/C=N/N(C)CC >> CCCC#N.CCNC  230 ± 3  -61 ± 3
CCC/C=N/N(C)CC >> C=C.CCC/C=N/NC  318 ± 3  96 ± 3
C=N/C(=C\C)CBr >> C=C/C(CBr)=N\C  156 ± 2  4 ± 2
C[C@]1(C=S)CC[C@@H](O)O1 >> CC(O)(C=S)CCC=O  196 ± 3  23 ± 3
C[C@]1(C=S)CC[C@@H](O)O1 >> CCC(C)(C=S)OC=O  347 ± 3  -3 ± 3
CCNC(N)C#CCl >> C#CCl.CC/N=C/N  208 ± 3  42 ± 2
CCNC(N)C#CCl >> CCNC=C=C(N)Cl  226 ± 2  -53 ± 2
CCNC(N)C#CCl >> CCN.N=CC#CCl  230 ± 2  68 ± 2
CCNC(N)C#CCl >> CC/N=C/C#CCl.N  254 ± 2  49 ± 2
CCNC(N)C#CCl >> C.C=NC(N)C#CCl  369 ± 9  76 ± 2
CC(=O)NC(O)CC=O >> C=CO.CC(=O)NC=O  161 ± 3  73 ± 3
CC(=O)NC(O)CC=O >> CC1=N[C@H](O)C[C@H](O)O1  187 ± 3  23 ± 3
CC(=O)NC(O)CC=O >> CC(N)=O.O=CCC=O  237 ± 3  81 ± 3
CC(=O)NC(O)CC=O >> C/C([O-])=N/C([OH2+])CC=O  238 ± 3  224 ± 3
CC(=O)NC(O)CC=O >> CC(=O)/N=C/CC=O.O  257 ± 3  108 ± 3
CC(=O)NC(O)CC=O >> CC(=O)NC(O)/C=C/O  291 ± 3  41 ± 3
CC(=O)NC(O)CC=O >> C.O=C=NC(O)CC=O  386 ± 3  79 ± 3
COC(=C=O)CC1=N[SiH2]1 >> COC1=C([O-])[N+]2=C(C1)[SiH2]2  32 ± 3  30 ± 3
COC(=C=O)CC1=N[SiH2]1 >> COC(=C=O)CC#[N+][SiH2-]  114 ± 3  55 ± 3
COC(=C=O)CC1=N[SiH2]1 >> COC1(C#[O+])CC(=N)[SiH-]1  159 ± 3  65 ± 3
COC(=C=O)CC1=N[SiH2]1 >> C=O.OC#CCC1=N[SiH2]1  280 ± 3  131 ± 3
CCC(O)C(C)=S >> C/C(S)=C/O.C=C  197 ± 2  117 ± 2
CCC(O)C(C)=S >> CC[C@H]1O[C@@]1(C)S  209 ± 2  66 ± 2
CCC(O)C(C)=S >> CC/C(O)=C(/C)S  258 ± 2  9 ± 2
CCC(O)C(C)=S >> C=C(S)C(O)CC  260 ± 2  29 ± 2
CCC(O)C(C)=S >> C/C=C\C(C)=S.O  317 ± 2  64 ± 2
CCC(O)C(C)=S >> CC.CC(=S)C=O  391 ± 2  71 ± 2
Cc1c[nH]c(=N)n1CO >> C=O.Cc1c[nH]c(N)n1  67 ± 3  53 ± 3
Cc1c[nH]c(=N)n1CO >> Cc1cnc(N)n1CO  213 ± 3  -26 ± 3
Cc1c[nH]c(=N)n1CO >> C=O.CC1=NC(=N)NC1  242 ± 3  96 ± 3
Cc1c[nH]c(=N)n1CO >> C/C(=C/NC#N)NCO  350 ± 3  104 ± 3
C=NNSC.CN(C)OCF >> C=NN[S+]=C.CNC.[O-]CF  241 ± 9  209 ± 9
C=NNSC.CN(C)OCF >> CS/N=N/CCON(C)C.F  251 ± 3  -35 ± 3
O=[N+]([O-])Oc1ccccc1 >> O=NOC1C=CC=CC1=O  139 ± 9  -28 ± 3